Isomers by computed energy, kcal/mol (gas phase, electronic energies; best shapes found; machine-learned potential)

CC#CCN(C=O)CCl  0.0
C=C=C(C)O/C=N/CCl  22.1 ± 0.6
C=C=C(C)O/C=N\CCl  22.6 ± 0.6

---

CN(C=O)CCC(=O)O  0.0
CN1CCC(O)OC1=O  5.0 ± 0.6
O=CN1CCC(O)(O)C1  10.4 ± 0.6
CN(C=O)CC=C(O)O  18.3 ± 0.6
CN1CC=C(O)OC1O  34.7 ± 0.6

---

C#CCN(C=O)CN  0.0
C=C=CO/C=N/CN  18.9 ± 0.6
C=C=CO/C=N\CN  23.5 ± 0.6

---

CC[C@H]1S[C@@H](Cl)C1=O  0.0
CCCC(=O)C(=S)Cl  2.1 ± 0.6
CC/C=C(\O)C(=S)Cl  2.4 ± 0.6
C[C@H]1CC(=O)[C@]1(S)Cl  4.5 ± 0.6
CC/C=C(\[O-])C(=[SH+])Cl  39.5 ± 2.1

---

O=CN(CO)Cc1cccs1  0.0
O=CN1COC2(CC=CS2)C1  12.1 ± 0.8
O=CN1CO[C@H]2C=CS[C@@H]2C1  13.3 ± 0.8

---

CN(C)n1ccc(=O)cc1  0.0
CN(C)N1C=CC(=C=O)C1  33.9 ± 0.7
CN(C)N1C=C=C(O)C=C1  40.5 ± 0.7

---

CP1CCC(C)(CO)C1  0.0
CCP(C)/C=C(\C)CO  16.2 ± 0.6
C[C@H](CO)[C@H]1CCP1C  18.9 ± 0.6

---

C=C1CN(CF)C1=O  0.0
C#CCN(C=O)CF  15.6 ± 0.6
C=C=CO/C=N/CF  34.0 ± 0.6
C=C=CO/C=N\CF  37.6 ± 0.6

---

C[C@H]1C=N[C@@H](CS)C1  0.0
C=C(C)C/N=C/CS  19.7 ± 0.6
C=C(C)CN/C=C/S  23.1 ± 0.6
CC1(C)CN1/C=C\S  30.8 ± 0.6

---

N=CC(=N)CCCl  0.0
N=C1C[C@H](Cl)[C@H]1N  7.0 ± 0.5
NC1=C[C@H](Cl)[C@H]1N  9.2 ± 0.5
N#CCC(Cl)[CH-][NH3+]  45.0 ± 0.5